[2+2] cycloaddition, calculated (electronic energies, gas phase; relative to separate molecules; ±0.6 kcal/mol)

reaction energy in kcal/mol
O=CCF.O=CO → O[C@H]1O[C@@H](CF)O1: 7
C=C1OC12CC2.CCC1C=CC1 → CC[C@@H]1C[C@@H]2[C@H]1C[C@]21OC12CC2: -35
CNCC#CF.PC1=CS1 → CNCC1=C(F)[S+]2[C-](P)C12: -27
C=P.CC(=O)CCl → CC1(CCl)CPO1: -29
C=P(C)(C)C.O=CCCl → CP1(C)(C)CC(CCl)O1: -35
C=CCC=O.C=CN(C)C → CN(C)[C@H]1C[C@H](CC=O)C1: -19